Computed reactions, easiest found (gas phase, electronic energies; products apart, ions in contact; closed-shell steps only; machine-learned potential)

From C#CCNC(F)C(=O)O
→ C#CC/N=C\C(=O)O.F: barrier 50.0 ± 0.6 kcal/mol, reaction energy 15.9 ± 0.6 kcal/mol  (loss of hydrogen fluoride)
→ OC1(O)C=C=CNC1F: barrier 72.2 ± 0.7 kcal/mol, reaction energy 25.8 ± 0.6 kcal/mol
→ O=C1/C(=C\O)CNC1F: barrier 74.0 ± 0.6 kcal/mol, reaction energy -24.9 ± 0.6 kcal/mol
→ C#CCNC(F)=C(O)O: barrier 82.4 ± 0.6 kcal/mol, reaction energy 27.5 ± 0.6 kcal/mol  ([1,3] hydrogen shift)

---

From CC(=O)CNC([SiH3])C(=O)O
→ CC1(O)CNC([SiH3])=C(O)O1: barrier 43.8 ± 0.7 kcal/mol, reaction energy 12.0 ± 0.7 kcal/mol
→ CC1=CNC([SiH3])C(O)(O)O1: barrier 49.4 ± 0.8 kcal/mol, reaction energy 12.0 ± 0.7 kcal/mol
→ CC(=O)CNC([SiH3])=C(O)O: barrier 68.6 ± 0.7 kcal/mol, reaction energy 16.6 ± 0.7 kcal/mol  ([1,3] hydrogen shift)
→ C=C(O)CNC([SiH3])C(=O)O: barrier 69.0 ± 0.7 kcal/mol, reaction energy 12.2 ± 0.7 kcal/mol  ([1,3] hydrogen shift)
→ CC(=O)CNC[SiH3].O=C=O: barrier 72.6 ± 0.7 kcal/mol, reaction energy -3.1 ± 0.7 kcal/mol  (loss of carbon dioxide)

---

From C[Si](C)(C)C(N)C(=O)O
→ C[Si](C)(C)O/C(O)=C/N: barrier 36.7 ± 0.6 kcal/mol, reaction energy -3.5 ± 0.6 kcal/mol  ([1,3] shift of a group)
→ C[Si](C)(C)O.NC=C=O: barrier 48.8 ± 0.6 kcal/mol, reaction energy 18.6 ± 0.6 kcal/mol
→ C[Si](C)(C)CN.O=C=O: barrier 68.0 ± 0.6 kcal/mol, reaction energy -0.1 ± 0.6 kcal/mol  (loss of carbon dioxide)
→ C[Si](C)(C)C(N)=C(O)O: barrier 69.2 ± 0.6 kcal/mol, reaction energy 19.2 ± 0.6 kcal/mol  ([1,3] hydrogen shift)
→ C[Si](C)(C)C=N.O.[C-]#[O+]: barrier 73.8 ± 0.6 kcal/mol, reaction energy 38.9 ± 0.6 kcal/mol
→ C[Si](C)(C)C(N)=C=O.O: barrier 75.0 ± 0.7 kcal/mol, reaction energy 35.8 ± 0.6 kcal/mol  (loss of water)
→ C.C[Si](C)=C(N)C(=O)O: barrier 79.6 ± 0.7 kcal/mol, reaction energy 44.4 ± 0.7 kcal/mol  (loss of methane)
→ [CH2-][Si](C)(C)[NH2+]CC(=O)O: barrier 92.7 ± 0.7 kcal/mol, reaction energy 41.8 ± 0.6 kcal/mol

---

From O=C(O)C(CCl)NB(O)O
→ OB1NC(CCl)C(O)(O)O1: barrier 49.3 ± 0.7 kcal/mol, reaction energy 10.3 ± 0.7 kcal/mol
→ O.O=C1OB(O)NC1CCl: barrier 57.1 ± 0.7 kcal/mol, reaction energy 10.5 ± 0.7 kcal/mol  (loss of water)
→ OB(O)N1C(CCl)C1(O)O: barrier 62.6 ± 0.7 kcal/mol, reaction energy 40.2 ± 0.7 kcal/mol
→ C=C(NB(O)O)C(=O)O.Cl: barrier 65.0 ± 0.7 kcal/mol, reaction energy 13.5 ± 0.7 kcal/mol  (loss of hydrogen chloride)
→ O.OB(O)/N=C/CCl.[C-]#[O+]: barrier 74.1 ± 0.7 kcal/mol, reaction energy 43.2 ± 0.7 kcal/mol
→ O=C=O.OB(O)NCCCl: barrier 76.5 ± 0.7 kcal/mol, reaction energy -5.3 ± 0.7 kcal/mol  (loss of carbon dioxide)
→ OB(O)NC(CCl)=C(O)O: barrier 81.8 ± 0.7 kcal/mol, reaction energy 19.8 ± 0.7 kcal/mol  ([1,3] hydrogen shift)
→ O.O=C=C(CCl)NB(O)O: barrier 85.0 ± 0.7 kcal/mol, reaction energy 43.4 ± 0.7 kcal/mol  (loss of water)

---

From CC(=O)CC(NC(F)F)C(=O)O
→ CC1(O)CC(NC(F)F)=C(O)O1: barrier 49.1 ± 0.9 kcal/mol, reaction energy 22.1 ± 0.8 kcal/mol
→ CC1=CC(NC(F)F)C(O)(O)O1: barrier 53.6 ± 0.8 kcal/mol, reaction energy 15.5 ± 0.8 kcal/mol
→ CC(=O)CC(/N=C\F)C(=O)O.F: barrier 55.6 ± 0.8 kcal/mol, reaction energy 17.5 ± 0.8 kcal/mol  (loss of hydrogen fluoride)
→ CC(=O)CC(/N=C/F)C(=O)O.F: barrier 55.8 ± 0.8 kcal/mol, reaction energy 16.8 ± 0.8 kcal/mol  (loss of hydrogen fluoride)
→ C=C1CC(NC(F)F)C(O)(O)O1: barrier 57.5 ± 0.8 kcal/mol, reaction energy 18.9 ± 0.8 kcal/mol
→ CC(=O)CCNC(F)F.O=C=O: barrier 79.8 ± 0.8 kcal/mol, reaction energy -4.9 ± 0.8 kcal/mol  (loss of carbon dioxide)

---

From CSC(N[Si](C)(C)C)C(=O)O
→ C[S-].C[Si](C)(C)/[NH+]=C/C(=O)O: barrier 51.0 ± 2.1 kcal/mol, reaction energy 43.1 ± 0.8 kcal/mol  (dissociation)
→ CSC(=C=O)N[Si](C)(C)C.O: barrier 78.8 ± 0.8 kcal/mol, reaction energy 39.2 ± 0.8 kcal/mol  (loss of water)
→ C.CSC(N=[Si](C)C)C(=O)O: barrier 80.9 ± 0.8 kcal/mol, reaction energy 47.3 ± 0.8 kcal/mol  (loss of methane)
→ CSC1N[Si](C)(C)CC1(O)O: barrier 85.2 ± 0.8 kcal/mol, reaction energy 7.8 ± 0.8 kcal/mol
→ CSC(=N)C(=O)O.C[SiH](C)C: barrier 90.1 ± 0.8 kcal/mol, reaction energy 39.7 ± 0.8 kcal/mol

---

From NC(C(=O)O)C(=O)O
→ NC=C(O)O.O=C=O: barrier 29.9 ± 0.6 kcal/mol, reaction energy 13.9 ± 0.6 kcal/mol  (loss of carbon dioxide)
→ NC=C=O.O.O=C=O: barrier 47.9 ± 0.6 kcal/mol, reaction energy 34.2 ± 0.6 kcal/mol
→ NC1C(=O)OC1(O)O: barrier 48.9 ± 0.6 kcal/mol, reaction energy 20.2 ± 0.6 kcal/mol
→ NC1C(=O)OC1=O.O: barrier 54.5 ± 0.6 kcal/mol, reaction energy 30.8 ± 0.6 kcal/mol  (loss of water)
→ NC(C(=O)O)=C(O)O: barrier 65.2 ± 0.6 kcal/mol, reaction energy 2.8 ± 0.6 kcal/mol  ([1,3] hydrogen shift)
→ NC(=C=O)C(=O)O.O: barrier 69.8 ± 0.6 kcal/mol, reaction energy 31.7 ± 0.6 kcal/mol  (loss of water)
→ O=C(O)C1NC1(O)O: barrier 69.8 ± 0.6 kcal/mol, reaction energy 31.4 ± 0.6 kcal/mol

---

From CC(=O)NNC(C(=O)O)c1ccc(N)cc1
→ C.Nc1ccc(C(NN=C=O)C(=O)O)cc1: barrier 88.4 ± 1.1 kcal/mol, reaction energy 25.4 ± 1.1 kcal/mol  (loss of methane)